Isomers by computed energy, kJ/mol (gas phase, no zero-point energy; best shapes found; from a machine-learned potential, ±2 kJ/mol)

isomer,energy
C=NOC(C)C(=C)O,0
C=C1OCNOC1C,11
C=NOC(=C)C(C)O,17
C=C1ON(C)OC1C,110

---

isomer,energy
C=C1CC2=C1CSCC2,0
C#CC1=C(C)CCSC1,15
C=C=C1CSCCC1=C,27
C=CC(=C)C(=C)CC=S,53
C#CCCSCC#CC,166

---

isomer,energy
N[SiH](O)C=C=C=O,0
N[Si](=O)C=C=CO,32
[NH2+]=[Si-]OC=C=CO,106
N[Si@@H]1O[C@H]1C#CO,188

---

isomer,energy
C/C=N\C=C/N,0
C/C=N/C=C/N,17
C[C@@H]1N=C[C@H]1N,54

---

isomer,energy
CC#C/C(C)=[O+]\COC,0
CC=C=CCO/C=[O+]/C,0
CC#CC/C=[O+]\COC,70
CC#CC1C[O+]1COC,147

---

isomer,energy
Cc1c[nH]c(C)c1,0
CC1=CC(C)=NC1,42
CC1=CC(C)N=C1,58
C=C1C=C(C)CN1,79